Calculated start, saddle point and product (gas phase, electronic energies; ±0.5 kcal/mol)

C=CCOC/C=C\C → CC1CC=COCC1

Reactant (Å):
C 2.909 -0.461 -0.683
C 2.128 0.343 -1.400
C 0.866 0.965 -0.902
O 0.627 0.588 0.431
C -0.564 1.161 0.949
C -1.821 0.653 0.289
C -2.216 -0.622 0.321
C -1.495 -1.741 1.002
H 3.810 -0.880 -1.106
H 2.659 -0.708 0.338
H 2.387 0.586 -2.423
H 0.938 2.059 -0.975
H 0.030 0.656 -1.543
H -0.560 0.913 2.010
H -0.513 2.252 0.861
H -2.430 1.371 -0.247
H -3.133 -0.883 -0.196
H -2.172 -2.290 1.657
H -0.646 -1.386 1.582
H -1.115 -2.451 0.266

Transition state (Å), 48.1 kcal/mol above it:
C 1.145 -0.840 -0.716
C 1.431 0.374 -1.329
C 0.951 1.534 -0.674
O 0.882 1.473 0.736
C -0.503 1.306 1.136
C -1.182 0.544 0.035
C -0.833 -0.806 -0.200
C -0.682 -1.780 0.951
H 1.296 -1.758 -1.270
H 1.391 -0.897 0.334
H 1.611 0.448 -2.395
H 1.215 2.515 -1.059
H -0.247 1.309 -0.916
H -0.473 0.795 2.097
H -0.967 2.285 1.275
H -2.044 0.969 -0.463
H -1.341 -1.249 -1.054
H -1.669 -2.073 1.314
H -0.136 -1.341 1.783
H -0.155 -2.682 0.644

Product (Å), at -22.1 kcal/mol:
C 0.907 -0.807 -0.452
C 1.539 0.409 -1.076
C 1.431 1.683 -0.685
O 0.699 2.224 0.319
C -0.218 1.374 1.013
C -1.139 0.617 0.070
C -0.622 -0.770 -0.347
C -1.090 -1.842 0.629
H 1.190 -1.687 -1.030
H 1.326 -0.970 0.545
H 2.197 0.259 -1.921
H 1.974 2.461 -1.204
H -1.292 1.247 -0.807
H 0.337 0.699 1.670
H -0.783 2.058 1.640
H -2.115 0.503 0.546
H -1.038 -0.991 -1.332
H -2.177 -1.924 0.638
H -0.762 -1.599 1.643
H -0.677 -2.819 0.374

Changing bonds at start, saddle and product (Å; atoms numbered as listed): C3–H13 1.10, 1.24, 2.76; C1–C7 5.22, 2.04, 1.53; C6–H13 2.60, 1.54, 1.09


C=CCOC/C=C\CCl → C=CC.O=C/C=C\CCl (loss of propene)

Reactant (Å):
C -3.377 -0.247 0.067
C -2.524 -1.010 -0.613
C -1.472 -0.471 -1.530
O -0.164 -0.857 -1.141
C 0.263 -0.192 0.033
C 1.618 -0.704 0.384
C 2.668 0.034 0.752
C 2.683 1.522 0.820
Cl 2.195 2.105 2.453
H -3.346 0.833 -0.016
H -4.129 -0.674 0.713
H -2.560 -2.089 -0.514
H -1.545 0.620 -1.584
H -1.602 -0.873 -2.535
H 0.261 0.892 -0.128
H -0.430 -0.396 0.859
H 1.717 -1.781 0.362
H 3.581 -0.468 1.047
H 3.680 1.917 0.654
H 1.995 1.981 0.120

Transition state (Å), 44.1 kcal/mol above it:
C -2.210 -0.327 0.366
C -2.362 -1.008 -0.878
C -1.562 -0.442 -1.944
O -0.131 -0.730 -1.502
C 0.314 -0.028 -0.467
C 1.323 -0.650 0.344
C 2.239 -0.017 1.105
C 2.390 1.457 1.183
Cl 1.495 2.139 2.600
H -2.471 0.730 0.355
H -2.584 -0.827 1.254
H -2.525 -2.078 -0.894
H -1.630 0.643 -2.042
H -1.625 -0.932 -2.907
H 0.217 1.055 -0.532
H -1.001 -0.221 0.477
H 1.313 -1.733 0.327
H 2.905 -0.607 1.717
H 3.424 1.750 1.328
H 1.993 1.966 0.310

Product (Å), at -3.0 kcal/mol:
C -2.377 -0.130 1.074
C -1.859 -0.436 -0.293
C -1.912 0.405 -1.327
O 1.031 -1.437 -2.434
C 1.272 -0.646 -1.548
C 1.777 -1.075 -0.235
C 2.032 -0.267 0.802
C 1.880 1.214 0.828
Cl 0.778 1.684 2.161
H -2.784 0.878 1.122
H -3.161 -0.834 1.357
H -1.422 -1.418 -0.441
H -2.348 1.390 -1.222
H -1.534 0.122 -2.299
H 1.110 0.429 -1.708
H -1.585 -0.212 1.818
H 1.937 -2.141 -0.141
H 2.389 -0.705 1.727
H 2.829 1.698 1.041
H 1.460 1.624 -0.081

Bond lengths, start to saddle to product (Å; atoms in order): C3–O4 1.42, 1.53, 3.64; C5–H16 1.10, 1.63, 4.44; C1–H16 3.06, 1.22, 1.09